Addition: 6 computed examples (electronic energies, gas phase; relative to separate molecules; closed-shell steps only; from a machine-learned potential)

barrier, reaction energy in kJ/mol
C=CC(S)C=C.N#CSC1=CC1 | C=C/C(S)=C\CC1(SC#N)CC1 | 90 ± 4 | -246 ± 4
COC(P)=S.SC1=C(Cl)SC1 | CO[C@](P)(S)[C@]1(Cl)SCC1=S | 99 ± 3 | -32 ± 3
CC1=C(S)PC1.CCC1C=NC1 | CC[C@H]1CN[C@@H]1[C@@]1(C)CPC1=S | 26 ± 4 | -104 ± 4
C1OS[C@H]2C[C@@H]12.N#CSCS | N=C(SCS)[C@]12COS[C@H]1C2 | 350 ± 3 | -71 ± 3
C=C(CCl)PC.COC(C)C#N | C=C(CCl)P(C)N[C]C(C)OC | 273 ± 9 | 81 ± 4
C=C(S)SC.CC(N)(F)OCl | CS[C@H](S)CN[C@](C)(F)OCl | 241 ± 3 | -60 ± 3